Calculated reactions (gas phase, electronic energies; ±0.6 kcal/mol)

C(=[O:1])[CH:2]1SCC=[C:3]1[OH:4]>>C(CS/[CH:2]=C/[OH:1])=[C:3]=[O:4]
broken C2–C3, O4–H5; formed O1–H5
Ea = 35.4 kcal/mol

C1SC([CH:2]=[O:1])C([OH:4])=[CH:3]1>>C1S[C@H]2C(=[O:4])[C@@H:3]1[C@@H:2]2[OH:1]
broken O4–H5; formed O1–H5, C2–C3
Ea = 38.0 kcal/mol

O=CC1[S:1][CH2:2]C=[C:3]1O>>O=C[C@H]1[S:1][C@:3]1(O)C=[CH2:2]
broken S1–C2; formed S1–C3
Ea = 45.5 kcal/mol

O[C:4]1=C[CH2:3]SC1[CH:2]=[O:1]>>O[C@@:4]12C=[CH:3]S[C@@H]1[C@@H:2]2[OH:1]
broken C3–H5; formed O1–H5, C2–C4
Ea = 54.7 kcal/mol

O=[CH:1][CH:2]1S[CH2:3]C=C1O>>O=[CH2:1].Oc1c[cH:3]s[cH:2]1
broken C1–C2, C3–H4; formed C1–H4
Ea = 60.5 kcal/mol

OC1=CCS[CH:2]1C=[O:1]>>OC1=CCS/[C:2]1=C/[OH:1]
broken C2–H3; formed O1–H3
Ea = 68.0 kcal/mol